Reactions found by calculation (electronic energies, gas phase; products in contact; ±0.6 kcal/mol)

N#C[CH2:2]C/N=[C:1](/[O-])[OH:3]>>N#C[CH-:2]CN=[C:1]=O.[OH2:3]
broken C1–O3, C2–H4; formed H4–O3
barrier 31 kcal/mol, ΔE 21 kcal/mol

N#CC[CH2:1]/N=[C:2](/[O-])[OH:3]>>N#CC/[CH:1]=N/[C-:2]=O.[OH2:3]
broken C1–H4, C2–O3; formed H4–O3
barrier 36 kcal/mol, ΔE 33 kcal/mol